Isomers by computed energy, kcal/mol (gas phase, no zero-point energy; best shapes found; ±0.6 kcal/mol)

C/N=C1\CC=CC1C  0.0
C/N=C1/CC=CC1C  1.0
C=CC1CC/C1=N/C  23.5
C=N[C@]12CC[C@H]1[C@@H]2C  31.4

C=C(/C([SiH3])=C\C)C(C)N  0.0
C=C(C(C)N)C1([SiH3])CC1  8.6
C/C=C(/[SiH3])[C@]1(C)N[C@H]1C  9.9

CC(C)(C=O)[SiH2]NN  0.0
CC(C)([SiH3])C(=O)NN  1.4
CC(C)=C(NN)O[SiH3]  2.4
CC(C)([SiH3])/C(O)=N\N  13.5

C/C(C=O)=C(/C)C(=O)N=C=O  0.0
COC=C=C(C)C(=O)N=C=O  28.7
CO/C=C(\OC#N)C(C)=C=O  60.0
CO[C]C1=C(C)C1(O)N=C=O  101.9

C=C1OCC1/C=N/O  0.0
C[C@]12OC[C@H]1/C2=N/O  27.6
C[C@]12OC[C@H]1[C@H]2N=O  28.5

C=C[C@H]1C(=O)NO[C@@H]1C  0.0
C=C[C@H]1C(O)=NO[C@@H]1C  4.4
C=C[C@H]1C([O-])=N[OH+][C@@H]1C  40.7
C=CC1=C([O-])N[OH+]C1C  59.9